[1,3] hydrogen shift: 10 computed examples (electronic energies, gas phase; closed-shell steps only)

barrier, reaction energy in kcal/mol
CCC(=C=O)CF | C/C=C(/C=O)CF | 67.6 ± 0.5 | -3.2 ± 0.5
C=C(C)NC(C)N | CC(C)=NC(C)N | 69.5 ± 0.5 | -0.9 ± 0.5
CC(=O)OC(=C=O)CC(N)=O | C=C(O)OC(=C=O)CC(N)=O | 77.6 ± 0.8 | +25.1 ± 0.8
NCC(=O)C(=O)S | NCC(=O)C(O)=S | 36.4 ± 0.5 | +1.5 ± 0.5
NC(=O)C(=O)C(N)=O | N=C(O)C(=O)C(N)=O | 48.6 ± 0.6 | +9.3 ± 0.6
O=C=C(CBr)c1ccccc1 | O=C/C(=C\Br)c1ccccc1 | 71.0 ± 0.8 | +2.1 ± 0.8
CC(=O)OCC(F)=C=O | C=C(O)OCC(F)=C=O | 75.3 ± 0.6 | +27.6 ± 0.6
CC(=O)CC=C=O | C=C(O)CC=C=O | 71.1 ± 0.3 | +12.7 ± 0.3
CN(N)C1CSC1=N | CN(N)C1=C(N)SC1 | 90.4 ± 0.6 | +10.6 ± 0.6
CC(=O)C(=C=O)CC(C)(C)C | C=C(O)C(=C=O)CC(C)(C)C | 66.8 ± 0.4 | +17.0 ± 0.4